Calculated relative energies of isomers, kcal/mol (electronic energies, gas phase; best shapes found; ±0.6 kcal/mol)

C[C@@H]1NCC[C@H](C)O1 < C[C@@H]1N[C@@H](C)[C@H](C)O1 < C/C=N/[C@@H](C)[C@H](C)O < C=CN[C@@H](C)[C@H](C)O < C=C[C@H](C)N[C@@H](C)O < C=C[C@H](C)O[C@H](C)N < C=CO[C@@H](C)[C@H](C)N
0, 2, 8, 14, 16, 18, 20